Loss of methanol, calculated barrier and reaction energy (electronic energies, gas phase; products apart, ions in contact; closed-shell steps only; from a machine-learned potential, ±0.6 kcal/mol)

(barrier, reaction energy; kcal/mol)
CC/C(COC)=C(/O)C(C)P → C=C(CC)C(=O)C(C)P.CO: 31, 8
COC/[NH+]=C(/C)COC → C=[NH+]C(=C)COC.CO: 46, 22
C=NC(N)(N=C)OC → C=NC(=N)N=C.CO: 51, 13
C=C1[C@H](C)C[C@]1(N)OC → C=C1C(=N)CC1C.CO: 52, 15
CCC(N)([SiH3])OC → CCC(N)=[SiH2].CO: 56, 31
C#CC(=N)N(C)OC → C#CC(=N)N=C.CO: 60, -12
C=C/C(=C/Cl)CC(N)OC → C=C/C(=C/Cl)CC=N.CO: 60, 17
COC(=S)[C@](C)(O)[C@@H](C)O → CO.C[C@@H](O)[C@@]1(C)OC1=S: 73, 41
COC[C@H]1C[C@H]1Cl → C=C1CC1Cl.CO: 75, 27
C#CSC(CC)OC → C#CS/C=C\C.CO: 77, 19
COC[C@H]1O[C@@H]1S(C)(=O)=O → C=C1OC1S(C)(=O)=O.CO: 80, 26
COC(F)(/C=C/N)C[SiH3] → CO.NC=C=C(F)C[SiH3]: 81, 41